Computed reactions and their energies (electronic energies, gas phase; relative to separate molecules; products apart, ions in contact; closed-shell steps only)

**CC(O[N+](=O)[O-])c1ccc(Cl)cc1**

| product | reaction energy (kcal/mol) | kind |
|---|---|---|
| CC(=O)c1ccc(Cl)cc1.O=NO | -24 ± 1 |  |
| C/C=C1\C=CC(Cl)=CC1O[N+](=O)[O-] | +31 ± 1 | [3,3] sigmatropic shift |

**C=C(OC)O/N=C/S**

| product | reaction energy (kcal/mol) | kind |
|---|---|---|
| COC(C)=O.N#CS | -55 ± 1 |  |
| C=C(OC)ONC=S | 0 ± 1 | [1,3] hydrogen shift |

**C#CC1(C(=C)C=C)OC1=S**

| product | reaction energy (kcal/mol) | kind |
|---|---|---|
| C#CC1(C(=C)C=C)SC1=O | -18 ± 1 | [1,3] shift of a group |
| C#CC1(C2=CCC2)OC1=S | +7 ± 1 | ring closure (ring of 4) |

**O=[N+]([O-])OCCC(F)F**

| product | reaction energy (kcal/mol) | kind |
|---|---|---|
| O=CCC(F)F.O=NO | -17 ± 1 |  |
| C=CC(F)F.O=[N+]([O-])O | +19 ± 1 |  |

**NC1NSC1=S.NN1PC1F**

| product | reaction energy (kcal/mol) | kind |
|---|---|---|
| N[C@@H](C=S)NSP1[C@@H](F)N1N | -25 ± 1 |  |

**CC(P)C=O**

| product | reaction energy (kcal/mol) | kind |
|---|---|---|
| C[C@@H]1P[C@H]1O | +10 ± 1 |  |
| C/C=C/OP | +6 ± 1 | [1,3] shift of a group |
| C=O.CC=P | +31 ± 1 | loss of formaldehyde |
| C/C(P)=C/O | +5 ± 1 | [1,3] hydrogen shift |
| C[C@@H]1O[C@H]1P | +22 ± 1 |  |
| C=CP.C=O | +34 ± 1 | loss of formaldehyde |

**C=C1ONC(CC)O/C1=C/O**

| product | reaction energy (kcal/mol) | kind |
|---|---|---|
| CCC1NOC(C)=C(C=O)O1 | -16 ± 1 | [1,5] hydrogen shift |
| C=C(O/N=C/CC)C(=O)CO | -12 ± 1 |  |
| C=C(O/N=C/CC)/C(O)=C\O | -1 ± 1 |  |
| C=C(O/N=C\CC)C(=O)CO | -11 ± 1 |  |
| C=C(ON/C=C\C)/C(O)=C\O | +12 ± 1 |  |
| C=C=C(C=O)OC(CC)NO | +18 ± 1 |  |

**Nc1ccc(CCO[N+](=O)[O-])cc1**

| product | reaction energy (kcal/mol) | kind |
|---|---|---|
| Nc1ccc(CC=O)cc1.O=NO | -18 ± 1 |  |
| C=C1C=CC(=[NH2+])C=C1.C=O.O=N[O-] | +42 ± 2 |  |

**CCO[C@@H]1C[C@@H]1Cl**

| product | reaction energy (kcal/mol) | kind |
|---|---|---|
| C=CC(Cl)OCC | -13 ± 1 |  |
| C=C(Cl)COCC | -10 ± 1 |  |
| CCO/C(C)=C\Cl | -12 ± 1 |  |
| CCO/C=C(/C)Cl | -13 ± 1 |  |
| C=C(CCl)OCC | -15 ± 1 |  |
| CCOC1C=C1.Cl | +37 ± 1 | loss of hydrogen chloride |

**CS/N=C1\CC1O**

| product | reaction energy (kcal/mol) | kind |
|---|---|---|
| C=C(C=O)NSC | -33 ± 1 |  |

**C[C@@]12CC[C@]1(F)[C@@H]2S**

| product | reaction energy (kcal/mol) | kind |
|---|---|---|
| CC1=C(S)C(F)CC1 | -35 ± 1 |  |
| CC1=CC[C@H](F)[C@@H]1S | -31 ± 1 |  |
| C[C@@]1(C=S)CC[C@H]1F | -11 ± 1 |  |

**CO/C(O)=C(\C)Br**

| product | reaction energy (kcal/mol) | kind |
|---|---|---|
| CC(Br)=C=O.CO | +22 ± 1 | loss of methanol |
| COC(=O)C(C)Br | -25 ± 1 | [1,3] hydrogen shift |
| CC(C)(Br)C(=O)O | -37 ± 1 | [1,3] shift of a group |